Loss of hydrogen cyanide: 7 computed examples (gas phase, electronic energies; products apart; closed-shell steps only; ±0.6 kcal/mol)

barrier, reaction energy in kcal/mol
C=NSC#CC#C/C(C)=N/C | C#N.C/N=C(\C)C#CC=C=S | 29.8 | -9.9
C=C(Br)C(C)C=N | C#N.C/C=C(\C)Br | 42.0 | 6.6
C=NCC1=CSCS1 | C#N.C=C1CSCS1 | 45.4 | 3.1
C=NCC(=C)/C(S)=C\C | C#N.C=C(C)/C(S)=C\C | 45.9 | 0.1
CC(C)=CNC=N | C#N.CC(C)C=N | 49.3 | 15.0
C[C@@]1(C#N)C=CC[C@]1(C)F | C#N.CC1=CC=CC1(C)F | 59.4 | 27.9
C=C(Br)C(C)C=N | C#N.C=C(Br)CC | 95.8 | 7.8